Lowest calculated barriers found (electronic energies, gas phase; reactants and products apart; closed-shell steps only)

OC1=NCCCC1

| product | barrier (kcal/mol) | reaction energy (kcal/mol) | kind |
|---|---|---|---|
| O=C1CCCCN1 | 33.3 ± 0.5 | -9.8 ± 0.5 | [1,3] hydrogen shift |
| CCCCN=C=O | 85.7 ± 0.5 | +2.7 ± 0.5 |  |
| C=CCCC(=N)O | 86.8 ± 0.5 | +16.0 ± 0.5 |  |
| OC1=CCCCN1 | 87.0 ± 0.5 | +12.5 ± 0.5 |  |
| C1=CCCCN=1.O | 88.7 ± 0.5 | +65.2 ± 0.5 | loss of water |
| C=CCNC(=C)O | 99.2 ± 0.5 | +33.5 ± 0.5 |  |

C/C=C/C(C=S)=C\C

| product | barrier (kcal/mol) | reaction energy (kcal/mol) | kind |
|---|---|---|---|
| C=C/C(C=S)=C\CC | 39.9 ± 0.6 | +4.8 ± 0.6 | [1,5] hydrogen shift |
| C[C@H]1C(C=S)=C[C@H]1C | 42.8 ± 0.6 | +8.5 ± 0.6 | ring closure (ring of 4) |
| C/C=C/C1(C=S)CC1 | 61.2 ± 0.6 | +11.1 ± 0.6 |  |
| C=C[C@]1(C=S)C[C@H]1C | 67.0 ± 0.6 | +12.9 ± 0.6 |  |

COC#N.F

| product | barrier (kcal/mol) | reaction energy (kcal/mol) | kind |
|---|---|---|---|
| COC(=N)F | 36.5 ± 0.3 | -21.5 ± 0.4 | addition |
| CF.N#CO | 59.5 ± 0.5 | +4.0 ± 0.4 |  |

CC(C)=C=C1CCC(C)C1=N

| product | barrier (kcal/mol) | reaction energy (kcal/mol) | kind |
|---|---|---|---|
| CCCCC(=C=C(C)C)C#N | 97.5 ± 0.8 | +3.1 ± 0.8 |  |
| CC1CCC2=CC(C)(C)N=C21 | 99.8 ± 0.8 | -23.4 ± 0.8 |  |

CC1=NC[C@H](C)S[C@]1(C)Cl

| product | barrier (kcal/mol) | reaction energy (kcal/mol) | kind |
|---|---|---|---|
| C=C1SC(C)CN=C1C.Cl | 34.9 ± 0.7 | +13.1 ± 0.7 | loss of hydrogen chloride |
| C=C1NC[C@H](C)S[C@]1(C)Cl | 65.9 ± 0.7 | +5.9 ± 0.7 | [1,3] hydrogen shift |
| C=CS[C@](C)(Cl)[C@@H](C)N=C | 72.3 ± 0.8 | +25.3 ± 0.7 |  |

S=COC12CCC1=CN2

| product | barrier (kcal/mol) | reaction energy (kcal/mol) | kind |
|---|---|---|---|
| N=CC1=C(OC=S)CC1 | 23.8 ± 0.6 | -35.7 ± 0.6 | ring opening |
| S[C@H]1O[C@]23CC[C@@]12C=N3 | 45.8 ± 0.6 | +6.4 ± 0.6 |  |
| S=COC1=NCC12CC2 | 55.5 ± 0.6 | -27.6 ± 0.6 |  |
| C1CC2=C1CN2.O=C=S | 59.5 ± 0.6 | -4.7 ± 0.6 |  |
| S=COC1N=CC12CC2 | 70.5 ± 0.6 | -25.4 ± 0.6 |  |